Easiest reactions found, calculated (gas phase, no zero-point energy; relative to the pair in contact; products in contact; machine-learned potential, ±0.5 kcal/mol)

product, barrier, reaction energy (kcal/mol)

Start: C=[NH2+].NC1CO1
C=N.[NH2+]=CCO	1	-8
C=N.[NH3+]C1CO1	4	2  (hydrogen transfer between molecules)

Start: C=[O+]C.c1ccc(C2CO2)cc1
C[O+]1C[C@@H]2C=C[C@H]1C([C@H]1CO1)=C2	20	16  ([4+2] cycloaddition)
C=[O+]C[C@@H]1C=CC=C[C@H]1[C@H]1CO1	29	26  (addition)
C1=C[C@H]2[C@H](C=C1)COC[O+]1C[C@@H]21	33	4